Loss of ethylene, calculated barrier and reaction energy (gas phase, no zero-point energy; products apart; closed-shell steps only; from a machine-learned potential)

(barrier, reaction energy; kcal/mol)
B[C@@H]1[C@@](Br)(OC)[C@@]1(C)OCC → B[C@@H]1[C@@](Br)(OC)[C@@]1(C)O.C=C: 67.7 ± 0.8, 15.8 ± 0.8
C=C(Cl)C(N)OCC → C=C.C=C(Cl)C(N)O: 71.8 ± 0.6, 18.4 ± 0.6
CCc1c(C)ccn1C → C=C.Cc1ccn(C)c1: 119.2 ± 0.6, 28.0 ± 0.6
CCCOC(=O)O → C=C.COC(=O)O: 110.5 ± 0.3, 28.4 ± 0.3
CCC(C)/C(CO)=C(/C)F → C/C=C(\CO)C(C)F.C=C: 62.5 ± 0.7, 26.8 ± 0.7
CCC1N=NCN1 → C1=NNCN1.C=C: 62.3 ± 0.5, 27.2 ± 0.5